Calculated relative energies of isomers, kcal/mol (gas phase, no zero-point energy; best shapes found)

C#CC/C=C/COC1=CCC=C1 < C#CC(C=C)OCC1C=CC=C1 < C#CC/C=C/COC(C#C)C=C
0.0, 8.0 ± 0.5, 42.1 ± 0.5

C=C1C(C)=C(C)OC1Br < C=C1CC=COC1(C)Br < C[C@@]1(Br)OC=C2C[C@]21C
0.0, 5.2 ± 0.6, 54.1 ± 0.6

C=C=C(Cl)C(C)Cl < CC=C=C(Cl)CCl < CC(Cl)C#CCCl < CC1C(Cl)=C1CCl
0.0, 0.4 ± 0.5, 1.9 ± 0.5, 19.6 ± 0.5

C=CC1CN1[SiH2]O < OC1CC=N[SiH2]C1 < O[C@@H]1C[SiH2]N2C[C@H]12 < C[SiH2]N1CC1C=O < O=CC[SiH2]N1CC1 < [CH2-][N+]1=[SiH]CC(O)C1
0.0, 2.0 ± 0.5, 21.6 ± 0.5, 21.8 ± 0.5, 25.5 ± 0.5, 42.2 ± 0.5

C=C[C@@H](O[C@H]1C=[N+]([O-])OC1)B(O)O < C=CC(OC/C=C\[N+](=O)[O-])B(O)O < C=CC(O/C=C\C=[N+](\[O-])O)B(O)O < C=CC(OC/C=C\ON=O)B(O)O < C=CC(O/C=C/C=[N+](/[O-])O)B(O)O
0.0, 1.3 ± 0.9, 2.5 ± 0.9, 4.2 ± 0.9, 9.8 ± 0.9

C=NC(C)(C)F < C/N=C(\C)CF < C=C(F)CNC < CN1CC1(C)F < C=[N+](C)[C-](C)F
0.0, 9.2 ± 0.4, 15.4 ± 0.4, 21.6 ± 0.4, 48.6 ± 0.4